Calculated reactions, lowest barriers found (electronic energies, gas phase; reactants and products apart; closed-shell steps only; machine-learned potential)

reaction, barrier, reaction energy (kcal/mol)
C/C(C=O)=N\O.C1=COCPC=1 -> C[C@](C=O)(N=O)[C@@H]1C=CPCO1 | 14.6 ± 0.9 | -33.7 ± 0.8
C/C(C=O)=N\O.C1=COCPC=1 -> C/C(=N\O)[C@H](O)[C@@H]1C#COCP1 | 44.4 ± 0.8 | +9.2 ± 0.9
CC(S)=C=C=CC(C)C -> CC(=S)C=C=CC(C)C | 45.0 ± 0.6 | -13.2 ± 0.6
CC(S)=C=C=CC(C)C -> C[C@H](S)C#C[C@@H]1C[C@H]1C | 79.5 ± 0.6 | +3.2 ± 0.6
C=C/C(C[SiH3])=C(\C)O -> C=C(O)/C(=C\C)C[SiH3] | 40.3 ± 0.6 | +3.5 ± 0.6
C=C/C(C[SiH3])=C(\C)O -> C/C=C(\C[SiH2-])C(C)=[OH+] | 53.4 ± 2.1 | +46.9 ± 2.1
C=C/C(C[SiH3])=C(\C)O -> C=CC(=C)C(C)=O.[SiH4] | 59.3 ± 0.6 | +22.1 ± 0.6
C=C/C(C[SiH3])=C(\C)O -> C=C[C@]1([C@H](C)O)C[SiH2]1 | 59.3 ± 0.6 | +17.0 ± 0.6
C=C/C(C[SiH3])=C(\C)O -> OC1CCC=C1C[SiH3] | 78.3 ± 0.6 | -10.3 ± 0.6
C=C/C(C[SiH3])=C(\C)O -> C=C=C(C=C)C[SiH3].O | 82.1 ± 0.6 | +30.3 ± 0.6
C=C/C(C[SiH3])=C(\C)O -> C.C=CC(=C=O)C[SiH3] | 89.8 ± 0.6 | +17.8 ± 0.6
C=C=NOC(C)O -> CC#N.CC(=O)O | 21.0 ± 0.6 | -72.9 ± 0.5
C=C=NOC(C)O -> CC#[N+][O-].CC=O | 49.5 ± 0.5 | +4.7 ± 0.5
C=C=NOC(C)O -> C=CN=O.CC=O | 53.5 ± 0.5 | +14.2 ± 0.5
COC(=O)NC(C)=O -> COC(=O)/N=C(\C)O | 43.7 ± 0.6 | +13.7 ± 0.6
COC(=O)NC(C)=O -> COC(=N)OC(C)=O | 46.9 ± 0.6 | +22.4 ± 0.6
COC(=O)NC(C)=O -> CO/C(O)=N\C(C)=O | 52.5 ± 0.6 | +24.7 ± 0.6
COC(=O)NC(C)=O -> CC(=O)N=C=O.CO | 58.6 ± 0.6 | +29.8 ± 0.6
COC(=O)NC(C)=O -> C=C(O)NC(=O)OC | 60.0 ± 0.6 | +18.5 ± 0.6
COC(=O)NC(C)=O -> C.COC(=O)N=C=O | 89.6 ± 0.6 | +20.1 ± 0.6
C/C(=N/O)N1CN1 -> C/C(N=O)=N/CN | 31.0 ± 2.1 | -13.4 ± 2.1
CC(=S)SN.CCN1NO1 -> CCN1ONSC1(C)SN | 44.0 ± 2.1 | -25.8 ± 0.7
CNC1CP1.O=C1C=CN=N1 -> CN([C@H]1CP1)[C@@]1(O)C=CN=N1 | 27.1 ± 0.8 | -13.8 ± 0.8
CNC1CP1.O=C1C=CN=N1 -> CN([C@H]1C=C([O-])N=[NH+]1)[C@H]1CP1 | 34.4 ± 0.8 | +5.8 ± 2.1